Loss of formic acid, calculated reaction energy and barrier (electronic energies, gas phase; products apart; closed-shell steps only; ±0.5 kcal/mol)

reaction energy, barrier in kcal/mol
- CC1(OC=O)CP1 → CC1=CP1.O=CO: 28, 55
- CC1(OC=O)CP1 → C=C1CP1.O=CO: 24, 56
- C/C=C(\OC=O)C(C)C[SiH2]N → CC=C=C(C)C[SiH2]N.O=CO: 24, 62
- CC1(OC=O)CP1 → CC1=PC1.O=CO: 21, 65
- CC(N)C(O)O → CCN.O=CO: 8, 86